Isomers by computed energy, kcal/mol (gas phase, electronic energies; best shapes found; machine-learned potential, ±0.5 kcal/mol)

| isomer | energy |
|---|---|
| C/C(N)=C(/Cl)C=O | 0 |
| N/C(=C\Cl)CC=O | 7 |
| C=C(N)/C(Cl)=C/O | 13 |
| NC1=C(Cl)C(O)C1 | 20 |
| NC1(O)CC=C1Cl | 23 |
| CC(O)C(Cl)=C=N | 28 |
| OC1C[NH2+][C-]=C1Cl | 62 |

| isomer | energy |
|---|---|
| C=C(N=C=O)PF | 0 |
| C=C1N=C(F)OP1 | 13 |
| O=C(F)/N=C1/CP1 | 33 |
| O/C(F)=N\C1=PC1 | 42 |